Computed reactions, easiest found (electronic energies, gas phase; relative to separate molecules; closed-shell steps only; machine-learned potential, ±2 kJ/mol)

reaction, barrier, reaction energy (kJ/mol)
C/[O+]=C(/Cc1ccncc1)OC(C)=O -> C[OH+]/C(=C\c1ccncc1)OC(C)=O | 339 | 139
N#C/C=C/c1ccco1 -> N#C/C=C/C=C=CC=O | 400 | 140
N#C/C=C\F.OO -> N=C(/C=C\F)OO | 206 | -63
N#C/C=C\F.OO -> N=C=CC(F)OO | 216 | -8